Computed activation energies (electronic energies, gas phase; relative to separate molecules; machine-learned potential)

reactant: C=CC1=[CH:2][BH:3]1.O=NC(Cl)O[CH3:1]
product: C=CC(=[CH2:2])[BH:3][CH2:1]OC(Cl)N=O
bonds: broken C1–H4, C2–B3; formed C1–B3, H4–C2
barrier: 1.90 ± 0.03 eV

reactant: C=C[C:3]1=[CH:4]B1.CO[CH:1](Cl)N=[O:2]
product: C=C[C:3]1([O:2]/N=[C:1](/Cl)OC)B[CH2:4]1
bonds: broken C1–H5; formed O2–C3, H5–C4
barrier: 1.90 ± 0.03 eV

reactant: B1C(C=[CH2:2])=[CH:3]1.O=NC(Cl)O[CH3:1]
product: O=NC(Cl)O[CH2:1][CH2:2]/C=C1/B[CH2:3]1
bonds: broken C1–H4; formed C1–C2, H4–C3
barrier: 2.91 ± 0.09 eV